Lowest calculated barriers found (electronic energies, gas phase; reactants and products apart; machine-learned potential, ±3 kJ/mol)

**C/C=C\NBO**

| product | barrier (kJ/mol) | reaction energy (kJ/mol) | kind |
|---|---|---|---|
| CC/C=[NH+]\B[O-] | 166 | +119 | [1,5] hydrogen shift |
| B=O.CCC=N | 240 | +160 |  |
| CC(BO)C=N | 246 | +96 | [1,3] shift of a group |
| C=C/C=N/BO.[H][H] | 318 | +188 | loss of hydrogen |
| C=C/C=[NH+]/[BH2-]O | 341 | +179 | [1,5] hydrogen shift |

**N[C@@H]1[C@H](Cl)[C@@]12CC2=O**

| product | barrier (kJ/mol) | reaction energy (kJ/mol) | kind |
|---|---|---|---|
| NC(Cl)/C=C1/CC1=O | 86 | -45 |  |

**N#CC1=NC(O)N2CC2=NO1**

| product | barrier (kJ/mol) | reaction energy (kJ/mol) | kind |
|---|---|---|---|
| N#C/C(=N/C=O)ONC1=NC1 | 128 | +32 |  |
| N#CC1(/N=C/O)ON1C1=NC1 | 136 | +77 | [3,3] sigmatropic shift |
| N#CC(=N)O/N=C1/CN1C=O | 189 | -25 |  |
| N#CC1=NC(O)=[N+]2C[C-]2NO1 | 238 | +163 | hydrogen shift |

**N/C(Br)=C\O.O/N=C/CPO**

| product | barrier (kJ/mol) | reaction energy (kJ/mol) | kind |
|---|---|---|---|
| N[C@@](Br)(C=O)[C@@H](CPO)NO | 87 | -80 | addition |
| N=C(Br)[C@@H](O)[C@H](CPO)NO | 120 | -58 | addition |
| N[C@@](Br)(C=O)[C@H](CPO)NO | 121 | -78 | addition |
| N=C(Br)CO.O=[PH2]C/C=N/O | 150 | -28 |  |
| N[C@@H](Br)[C@@H](O)[C@H](CPO)N=O | 199 | -29 | addition |
| O/C=C(/Br)NC(CPO)NO | 248 | -21 | addition |